[4+2] cycloaddition: 17 computed examples (electronic energies, gas phase; relative to separate molecules; closed-shell steps only; from a machine-learned potential, ±0.8 kcal/mol)

barrier, reaction energy in kcal/mol
C=P.O=C=NCOc1ccccc1 | O=C=NCOC1=C[C@@H]2C=C[C@H]1CP2 | 19.6 | -7.6
O=C=NCC=O.c1ccoc1 | O=C=NC[C@@H]1O[C@@H]2C=C[C@H]1O2 | 22.0 | 2.9
C=C(C)C(N)N.O=C=CC1=CC1 | C[C@@]1(C(N)N)C[C@H]2CC2=CC1=O | 27.4 | -50.3
C1=CCC=C1.O=C=NCc1ccc(F)cc1 | O=C=NCC1=CC=C(F)[C@@H]2[C@H]1[C@H]1C=C[C@@H]2C1 | 29.9 | 1.6
C1=CCC=C1.O=C=NCS | O=C1[C@@H]2C=C[C@@H](C2)N1CS | 30.4 | -15.7
O=C=NCBr.c1ccoc1 | O=C1[C@@H]2C=C[C@@H](O2)N1CBr | 31.8 | 0.8
O=C=NCBr.c1ccoc1 | BrC/N=C1/O[C@@H]2C=C[C@H]1O2 | 32.9 | 17.8
C1=CCC=C1.O=C=NCO | O=C1[C@@H]2C=C[C@@H](C2)N1CO | 33.1 | -16.7
C1=CCC=C1.O=C=NCB(O)O | OB(O)C/N=C1/O[C@@H]2C=C[C@H]1C2 | 38.7 | 3.2
CN=C=O.c1ccoc1 | CN1C(=O)[C@@H]2C=C[C@H]1O2 | 39.2 | 4.7
O=C=NCc1ccc(Cl)cc1.c1ccoc1 | O=C=NCC1=C[C@@H]2C(Cl)=C[C@H]1[C@H]1OC=C[C@H]12 | 39.2 | 12.1
C=CC=C.O=C=NCCF | O=C1CC=CCN1CCF | 39.9 | -33.5
O=C=NCBr.Oc1ccccc1 | O[C@]12C=C[C@H](C=C1)/C(=N/CBr)O2 | 40.0 | 27.1
C=CC=C.O=C=NCCO | O=C1CC=CCN1CCO | 40.8 | -32.6
CCCN=C=O.c1c[nH]cn1 | CCCN1C(=O)[C@@H]2N=C[C@H]1N2 | 43.9 | 14.2
C=CN(C)C.CN(C)CN=C=O | CN(C)C1C[N+](C)(C)CN=C1[O-] | 44.4 | 9.7
COCN=C=O.Oc1ccccc1 | COC/N=C1/O[C@@H]2C=C[C@H]1C(O)=C2 | 56.5 | 35.4